Retro-[2+2] cycloaddition, calculated (electronic energies, gas phase; products apart; closed-shell steps only)

barrier, reaction energy in eV
C[C@@H]1O[C@@H]2C(=O)P(C)[C@]12C | CC1=COC1C.CP=C=O | 2.09 ± 0.03 | +1.03 ± 0.03
C=C1OC(=S)C1(C)O | C=C=O.CC(O)=C=S | 2.15 ± 0.03 | +1.13 ± 0.02
C=C(O)N1CCC1=O | C=C.C=C(O)N=C=O | 2.49 ± 0.02 | +0.86 ± 0.02
C=CC1OC=C1Cl | C#CCl.C=CC=O | 2.52 ± 0.02 | +0.80 ± 0.02
C=C(S)[C@H]1C[C@@](C)(CC)C1 | C=C(C)CC.C=CC(=C)S | 3.02 ± 0.09 | +0.86 ± 0.03
CO[C@@]1(N)CC[C@@H]1F | C=C(N)OC.C=CF | 3.18 ± 0.09 | +0.93 ± 0.02